Easiest calculated reactions found for CS/C=C\O, by partner (electronic energies, gas phase; relative to separate molecules; from a machine-learned potential, ±3 kJ/mol)

| partner | products | barrier (kJ/mol) | reaction energy (kJ/mol) |
|---|---|---|---|
| diazomethane | CS[C@@H]1CN=N[C@@H]1O | 77 | -136 |
| 1,3-butadiene | CS[C@@H]1CC=CC[C@@H]1O | 111 | -168 |
| methyl vinyl ether | CO[C@@H](C)[C@@H](C=O)SC | 131 | -116 |
| furan | CS[C@@H](C=O)[C@H]1C=COC1 | 158 | -41 |
| aniline | CS[C@@H](C=O)[C@@]1(N)C=CC=CC1 | 170 | 44 |